Lowest calculated barriers found (gas phase, electronic energies; reactants and products apart; ±0.8 kcal/mol)

CC(=O)O.O=S(=O)(Cl)CCO
* CC(=O)O.O=S(O)(Cl)=CCO, ΔE = 43.8 kcal/mol; barrier 49.9 kcal/mol  (hydrogen shift, carried by another molecule)

---

CC(=O)O.O=S(=O)(Cl)COC(F)(F)F
* CC(=O)OS(=O)(=O)COC(F)(F)F.Cl, ΔE = 1.1 kcal/mol; barrier 48.6 kcal/mol

---

CC(=O)O.O=S(=O)(Cl)CCF
* CC(O)(O)OS(=O)(Cl)=CCF, ΔE = 42.0 kcal/mol; barrier 45.9 kcal/mol  (addition)
* CC(=O)OS(=O)(=O)CCF.Cl, ΔE = 1.9 kcal/mol; barrier 51.5 kcal/mol

---

CC(=O)O.NC(=O)CS(=O)(=O)Cl
* CC(O)(O)OS(=O)(Cl)=CC(N)=O, ΔE = 42.0 kcal/mol; barrier 42.3 kcal/mol  (addition)